Isomers, calculated energies in kJ/mol (gas phase, electronic energies; best shapes found; from a machine-learned potential)

isomer,energy
CC1=N[C@@H](C)[C@H](P(C)C)O1,0
CC(=O)NC/C=C/P(C)C,9 ± 3
C=CC(OC(C)=N)P(C)C,86 ± 3

isomer,energy
N=CC=[NH2+],0
N#CC[NH3+],6 ± 1
[NH+]#CCN,56 ± 1